Computed reactions, easiest found (electronic energies, gas phase; relative to the pair in contact; products in contact; ±0.015 eV)

**CC(C)(C)C1=CC1.C[O-]**

| product | reaction energy (eV) | barrier (eV) | kind |
|---|---|---|---|
| CC(C)(C)C1=[C-]C1.CO | -0.15 | 0.02 | hydrogen transfer between molecules |


**COCC1=CC1.C[O-]**

| product | reaction energy (eV) | barrier (eV) | kind |
|---|---|---|---|
| CO.CO[CH-]C1=CC1 | 0.03 | 0.31 | hydrogen transfer between molecules |
| COC[C-]1CC1OC | -0.49 | 0.61 | addition |
| COC/[C-]=C/COC | -0.85 | 1.23 |  |
| [CH-]=C(COC)COC | -0.53 | 1.26 |  |